Computed activation energies (gas phase, no zero-point energy; closed-shell steps only; from a machine-learned potential)

From CCSC(F)[SiH2]C
- CCS/C=[SiH]\C.F: barrier 2.67 ± 0.02 eV
- CCS/C=[SiH]/C.F: barrier 2.73 ± 0.02 eV
- C=C.C[SiH2]C(F)S: barrier 3.15 ± 0.02 eV
- CC.C[SiH2]C(F)=S: barrier 3.15 ± 0.09 eV
- CCS[SiH2]C(C)F: barrier 3.23 ± 0.02 eV
- CCF.C[SiH2]C=S: barrier 3.43 ± 0.02 eV
From CSC(C)C(C)=C=CO
- CSC(C)/C(C)=C\C=O: barrier 2.12 ± 0.03 eV
- C=CSC.CC#CCO: barrier 2.71 ± 0.03 eV
- C#C/C(C)=C(\C)SC.O: barrier 3.19 ± 0.03 eV
- CC#CC=O.CCSC: barrier 3.53 ± 0.03 eV
- C.CSC(C)C#CC=O: barrier 3.60 ± 0.03 eV
From C/N=N/C(=N)O
- C/N=N/C(N)=O: barrier 1.71 ± 0.02 eV
- C=NNC(=N)O: barrier 2.99 ± 0.02 eV
- C/N=N/C#N.O: barrier 3.08 ± 0.02 eV
From COCC1=NNCCN1
- C=C1NCCNN1.C=O: barrier 2.76 ± 0.03 eV
- COCC(=N)NCC=N: barrier 2.98 ± 0.09 eV
- C=CN/N=C(\N)COC: barrier 3.59 ± 0.09 eV
- C=C1N=NCCN1.CO: barrier 4.36 ± 0.03 eV
- C=[NH+][N-]/C(COC)=N\C: barrier 4.69 ± 0.03 eV
- COC/C=N/NCC=N: barrier 4.99 ± 0.03 eV